Calculated reaction path (gas phase, electronic energies; ±2 kJ/mol)

CC[C@]1(N)C[SiH2][C@@H]1C → C=C(CC)C(C)[SiH2]N

23
reactant, positions in Å
C 1.7 -1.1 1.3
C 0.7 0.1 1.3
C 0.3 0.5 -0.1
N 1.4 1.0 -0.9
C -0.7 1.7 -0.1
Si -1.3 1.0 -1.7
C -0.5 -0.5 -0.9
C -1.5 -1.4 -0.2
H 2.6 -0.8 0.9
H 1.9 -1.4 2.4
H 1.3 -2.0 0.8
H 1.1 0.9 1.9
H -0.2 -0.2 1.9
H 1.9 1.7 -0.4
H 2.1 0.2 -1.0
H -0.2 2.7 -0.0
H -1.4 1.6 0.7
H -0.8 1.6 -3.0
H -2.8 0.9 -1.8
H 0.2 -1.1 -1.5
H -2.1 -2.0 -0.8
H -1.0 -2.1 0.5
H -2.2 -0.8 0.4

23
transition state, 199 kJ/mol above the reactant
C 2.1 -0.9 0.9
C 1.0 0.0 1.3
C 0.0 0.4 0.3
N 0.9 1.1 -1.1
C -0.9 1.5 0.5
Si -0.8 0.9 -1.7
C -0.7 -0.6 -0.6
C -1.9 -1.4 0.0
H 2.7 -0.5 0.1
H 2.8 -1.2 1.7
H 1.7 -1.9 0.5
H 1.5 0.9 1.8
H 0.5 -0.5 2.2
H 1.2 2.0 -0.7
H 1.7 0.7 -1.6
H -0.6 2.4 1.1
H -1.9 1.3 0.6
H -0.4 0.5 -3.1
H -2.0 1.6 -2.0
H 0.0 -1.3 -1.0
H -2.3 -2.0 -0.7
H -1.6 -2.0 0.9
H -2.7 -0.7 0.4

23
product, -83 kJ/mol relative to the reactant
C 2.2 -0.4 1.1
C 0.9 -0.3 1.7
C -0.2 0.3 0.8
N 1.1 0.9 -2.1
C -0.7 1.5 1.0
Si -0.5 0.2 -2.0
C -0.7 -0.6 -0.3
C -2.1 -1.1 -0.1
H 2.6 0.6 0.8
H 3.0 -0.8 1.7
H 2.2 -1.0 0.2
H 0.9 0.4 2.6
H 0.5 -1.3 2.1
H 1.3 1.6 -1.5
H 1.4 1.1 -3.0
H -0.4 2.1 1.8
H -1.5 1.9 0.3
H -0.6 -0.8 -3.1
H -1.6 1.2 -2.1
H 0.0 -1.5 -0.3
H -2.4 -1.8 -0.8
H -2.2 -1.6 0.9
H -2.8 -0.3 -0.1

Changing bonds at start, saddle and product (Å; atoms numbered as listed): C3–N4 1.46, 1.84, 3.25; C5–Si6 1.88, 2.30, 3.24; N4–Si6 2.88, 1.84, 1.71


C/C=C(/C)N(CC)NC → C=N.CC/N=C(\C)CC

25
reactant, positions in Å
C 1.8 -0.2 2.0
C 0.7 -1.0 1.4
C -0.0 -0.7 0.3
C -1.2 -1.6 -0.1
N 0.3 0.5 -0.4
C -0.1 0.6 -1.8
C 0.8 -0.3 -2.6
N -0.1 1.7 0.3
C -1.4 1.7 0.9
H 2.3 0.4 1.2
H 2.6 -0.9 2.4
H 1.5 0.4 2.8
H 0.4 -1.9 2.0
H -1.3 -2.4 0.5
H -2.1 -1.0 -0.1
H -1.0 -1.9 -1.2
H -1.1 0.3 -1.9
H 0.1 1.6 -2.1
H 0.5 -0.3 -3.6
H 0.7 -1.4 -2.3
H 1.8 -0.0 -2.5
H 0.6 1.8 1.1
H -2.2 1.6 0.1
H -1.6 2.6 1.4
H -1.6 0.9 1.6

25
transition state, 143 kJ/mol above the reactant
C 1.2 -0.0 2.2
C 0.1 -0.7 1.5
C -0.1 -0.7 0.2
C -1.2 -1.6 -0.4
N 0.5 0.3 -0.5
C 0.3 0.4 -1.9
C 1.4 -0.5 -2.6
N -0.8 1.9 0.0
C -1.3 1.7 1.3
H 1.6 0.8 1.6
H 2.0 -0.7 2.4
H 0.9 0.3 3.2
H -0.5 -1.5 2.1
H -1.5 -2.3 0.3
H -2.0 -1.0 -0.7
H -0.8 -2.1 -1.3
H -0.7 0.1 -2.3
H 0.4 1.4 -2.2
H 1.3 -0.4 -3.7
H 1.3 -1.5 -2.4
H 2.3 -0.2 -2.3
H 0.1 2.4 0.1
H -2.4 1.5 1.3
H -0.9 2.3 2.1
H -0.9 0.5 1.6

25
product, -65 kJ/mol relative to the reactant
C 1.0 0.2 2.2
C 0.0 -0.7 1.6
C -0.1 -0.7 0.1
C -1.1 -1.5 -0.5
N 0.8 0.1 -0.5
C 0.7 0.1 -2.0
C 1.7 -0.8 -2.6
N -1.6 2.1 0.0
C -1.9 2.6 1.2
H 0.8 1.2 2.0
H 2.0 -0.0 1.9
H 1.0 0.1 3.3
H 0.2 -1.7 1.9
H -1.6 -2.2 0.2
H -1.9 -0.9 -0.9
H -0.8 -2.1 -1.3
H -0.3 -0.1 -2.4
H 0.9 1.1 -2.3
H 1.8 -0.8 -3.6
H 1.5 -1.9 -2.3
H 2.7 -0.6 -2.2
H -0.6 2.0 -0.0
H -3.0 2.8 1.4
H -1.2 2.8 2.0
H -1.0 -0.5 2.0

Changing bonds at start, saddle and product (Å; atoms numbered as listed): N5–N8 1.43, 2.11, 3.22; C9–H25 1.10, 1.23, 3.30; C2–H25 2.98, 1.58, 1.10


CC(C)C(C)(C)O → C=C(C)C(C)C.O (loss of water)

21
reactant, positions in Å
C -1.9 0.1 -0.3
C -0.5 0.8 -0.1
C -0.5 1.5 1.3
C 0.7 -0.1 -0.3
C 0.7 -0.7 -1.7
C 0.9 -1.2 0.7
O 1.8 0.8 -0.2
H -2.7 0.8 -0.1
H -2.0 -0.4 -1.3
H -2.0 -0.7 0.5
H -0.5 1.6 -0.8
H 0.5 2.0 1.5
H -0.7 0.8 2.1
H -1.3 2.2 1.4
H 1.6 -1.2 -1.9
H -0.1 -1.5 -1.8
H 0.5 0.1 -2.5
H 1.0 -0.8 1.7
H -0.0 -1.9 0.8
H 1.7 -1.8 0.5
H 2.6 0.3 -0.4

21
transition state, 280 kJ/mol above the reactant
C -2.0 0.2 -0.2
C -0.6 0.8 -0.1
C -0.3 1.5 1.2
C 0.4 -0.4 -0.4
C 0.6 -0.8 -1.7
C 0.7 -1.4 0.7
O 2.1 0.7 -0.4
H -2.7 1.1 -0.1
H -2.2 -0.2 -1.2
H -2.2 -0.5 0.5
H -0.4 1.5 -0.9
H 0.7 1.8 1.3
H -0.6 0.8 2.0
H -1.0 2.3 1.3
H 1.7 -0.1 -1.4
H 0.9 -1.8 -1.9
H 0.0 -0.3 -2.5
H 0.9 -0.9 1.6
H -0.3 -2.0 0.9
H 1.4 -2.0 0.4
H 2.8 0.3 0.1

21
product, 44 kJ/mol relative to the reactant
C -2.3 0.1 -0.2
C -0.8 0.6 -0.3
C -0.5 1.4 1.0
C 0.1 -0.6 -0.5
C 0.7 -0.8 -1.7
C 0.3 -1.5 0.7
O 2.9 1.0 0.1
H -2.9 1.0 -0.1
H -2.6 -0.5 -1.1
H -2.4 -0.5 0.7
H -0.7 1.2 -1.2
H 0.6 1.7 0.9
H -0.6 0.8 1.9
H -1.1 2.3 1.0
H 2.3 0.5 -0.4
H 1.4 -1.6 -1.8
H 0.5 -0.1 -2.5
H 0.8 -1.0 1.5
H -0.6 -1.9 1.0
H 1.0 -2.4 0.4
H 3.8 0.9 -0.3

Changing bonds at start, saddle and product (Å; atoms numbered as listed): C4–O7 1.43, 2.00, 3.29; C5–H15 1.09, 1.33, 2.40; O7–H15 2.62, 1.31, 0.96